Computed activation energies (gas phase, electronic energies; relative to separate molecules)

**CSP/C=C(\C)[C@@H](C)[C@@H](C)O**

| product | barrier (kcal/mol) |
|---|---|
| CSP1C[C@]1(C)[C@@H](C)[C@@H](C)O | 47.1 ± 2.1 |
| CSP[C@@H]1O[C@H](C)[C@H](C)[C@H]1C | 78.0 ± 0.8 |
| C[C@@H](O)[C@H](C)[C@@]1(C)CPSC1 | 88.3 ± 0.8 |
| CC/C(C)=C/PSC.CC=O | 88.6 ± 0.8 |

**C/C(Cl)=C/P.O=CNNCO**

| product | barrier (kcal/mol) |
|---|---|
| C[C@@](Cl)(C=P)[C@@H](O)NNCO | 37.2 ± 0.8 |
| C[C@@H](Cl)[C@H](P)O/C=N\NCO | 45.8 ± 0.8 |
| C=C(Cl)C(P)OCNNCO | 60.7 ± 0.8 |
| C[C@@H](Cl)[C@H](P)N(C=O)NCO | 64.3 ± 0.8 |

**C=C(C)C(CNC)SC**

| product | barrier (kcal/mol) |
|---|---|
| C=S.CNCC=C(C)C | 47.8 ± 0.6 |
| CC/C(C)=C(\S)CNC | 84.1 ± 0.6 |

**CCC1=C(C=O)OO1**

| product | barrier (kcal/mol) |
|---|---|
| CCC(=O)C(=O)C=O | 13.7 ± 2.0 |
| CCC(=O)C1=COO1 | 24.2 ± 2.1 |
| CCC(=O)C(O)=C=O | 33.7 ± 2.0 |

**C=C1NC1S.CC1=CC=NC1**

| product | barrier (kcal/mol) |
|---|---|
| CC1=C[C@@H](CC2=N[C@H]2S)NC1 | 13.3 ± 0.8 |
| C[C@@]1(CC2=N[C@@H]2S)CC=NC1 | 27.7 ± 0.8 |
| CC1=C[C@@H](C[C@@H]2N[C@H]2S)N=C1 | 28.6 ± 0.8 |
| C[C@@H]1CN=C[C@H]1CC1=N[C@@H]1S | 31.4 ± 0.8 |

**C=C(C)C(C)=N.C=C=C/C=N\C**

| product | barrier (kcal/mol) |
|---|---|
| C=C1C=CN(C)CC1(C)C(C)=N | 33.7 ± 0.8 |
| C=C=C[C@@H](C[C@@H](C)C(C)=N)N=C | 38.7 ± 0.8 |